Loss of hydrogen cyanide, calculated (electronic energies, gas phase; products apart; closed-shell steps only; machine-learned potential, ±0.5 kcal/mol)

reaction energy in kcal/mol
CCCSC(C)(C)C=N | C#N.CCCSC(C)C | 11.3
C[C@@H]1CC[C@H](CC#N)C1 | C#N.C=C1CCC(C)C1 | 29.8
N=CP1NC1=O | C#N.[O-]C1=[PH]=[NH+]1 | 12.2
CCCC(=N)C(=N)Cl | C#N.CCCC(=N)Cl | 9.9
C=CN(C)N=C | C#N.C/C=N\C | -14.7
C=NC(S)C(C)=O | C#N.C/C(O)=C\S | 10.8
C=CN(C)N=C | C#N.C/C=N/C | -18.2
C=NC(=C=O)CO | C#N.OC#CCO | 32.7
C=N[C@@](C)(C#N)[C@@H](C)CC | C#N.CCC(C)C(C)=C=N | 28.3
N#C[C@@H]1CC[C@H](CO)C1 | C#N.OCC1C=CCC1 | 28.7